Computed reactions and their energies (electronic energies, gas phase; products apart; ±0.5 kcal/mol)

Reactions of NC(=C=S)C1CN1
* N[C@@]1(C=S)[C@@H]2CN21, reaction energy 10 kcal/mol
* NC1=CCNC1=S, reaction energy -58 kcal/mol  ([1,3] shift of a group)
* NC1=CNCC1=S, reaction energy -45 kcal/mol  ([1,3] shift of a group)
* N=C([C]S)C1CN1, reaction energy 34 kcal/mol  ([1,4] hydrogen shift)
* C1=NC1.NC#CS, reaction energy 47 kcal/mol
* NC1=C(S)N2CC12, reaction energy 10 kcal/mol
* C=NCC(N)=C=S, reaction energy -7 kcal/mol
* N=C(C=S)C1CN1, reaction energy -9 kcal/mol  ([1,3] hydrogen shift)

Reactions of NCC(F)=C=O
* C=C(F)C(N)=O, reaction energy -38 kcal/mol  ([1,3] shift of a group)
* N/C=C(\F)C=O, reaction energy -23 kcal/mol  ([1,3] hydrogen shift)
* O=C1NCC1F, reaction energy -25 kcal/mol
* OC1=C(F)CN1, reaction energy 8 kcal/mol
* C=N.OC#CF, reaction energy 61 kcal/mol
* C=N.O=C=CF, reaction energy 26 kcal/mol

Reactions of C=C(N)/C=N/O
* NC1=CN(O)C1, reaction energy 28 kcal/mol  (ring closure (ring of 4))
* N=C1CC1NO, reaction energy 38 kcal/mol
* C=C(N)C#N.O, reaction energy -26 kcal/mol  (loss of water)
* CC(=N)/C=N/O, reaction energy -2 kcal/mol  ([1,3] hydrogen shift)
* C/C(N)=C\N=O, reaction energy 8 kcal/mol  ([1,5] hydrogen shift)

Reactions of CN1C=CN(S)C1
* CN1C=CN=[SH]C1, reaction energy 20 kcal/mol  ([1,2] shift of a group)
* [CH2-]/[N+](C)=C\C=N/S, reaction energy 24 kcal/mol  (ring opening)
* CN1CC=[N+]([S-])C1, reaction energy -3 kcal/mol  ([1,4] hydrogen shift)
* CN1[CH-][N+](S)=CC1, reaction energy 35 kcal/mol  (hydrogen shift)
* C1=NCN=C1.CS, reaction energy -11 kcal/mol  (loss of methanethiol)

Reactions of OC(Br)C#CCBr
* Br.O=CC#CCBr, reaction energy 11 kcal/mol  (loss of hydrogen bromide)
* OC=C=C(Br)CBr, reaction energy -2 kcal/mol  ([1,3] shift of a group)
* O=C/C(Br)=C/CBr, reaction energy -26 kcal/mol
* Br.OC=C=C=CBr, reaction energy 24 kcal/mol  (loss of hydrogen bromide)
* C=C=C(Br)C(O)Br, reaction energy -3 kcal/mol  ([1,3] shift of a group)
* Br.C=C=C=C(O)Br, reaction energy 25 kcal/mol  (loss of hydrogen bromide)

Reactions of CCN[C]C1=CS1
* CCN=C=C1CS1, reaction energy -41 kcal/mol  ([1,4] hydrogen shift)